Calculated reaction energies (gas phase, no zero-point energy; relative to separate molecules; products apart, ions in contact; closed-shell steps only; machine-learned potential)

**C1=NCONC1.C=CC/N=N/C**

| product | reaction energy (eV) |
|---|---|
| C/N=N/C[C@H](C)[C@@H]1CNOC=N1 | -1.48 ± 0.04 |
| C/N=N/C[C@H](C)[C@H]1CNOC=N1 | -1.48 ± 0.04 |
| C/N=N/CCCN1C=CNOC1 | -0.74 ± 0.04 |

* * *

**C[C@]1(N=C(O)O)C[C@@](N)(O)O1**

| product | reaction energy (eV) |
|---|---|
| CC(O)(CC(N)=O)N=C(O)O | -1.15 ± 0.03 |
| C/C(=N\C(=O)O)OC(C)(N)O | -0.74 ± 0.03 |
| C=C(N)O.CC(=O)N=C(O)O | 0.05 ± 0.03 |
| C.NC1(O)C/C(=N\C(=O)O)O1 | 0.21 ± 0.03 |
| CC1(N=C(O)O)CC(=N)O1.O | 0.51 ± 0.03 |

* * *

**CC1(/C(O)=C/F)CC1**

| product | reaction energy (eV) |
|---|---|
| CC1=C(O)C(F)CC1 | -1.21 ± 0.02 |
| C=C/C(C)=C(/O)CF | -0.35 ± 0.02 |
| CC1(C=C=O)CC1.F | 0.22 ± 0.02 |

* * *

**F[C@]1(Cl)CCCC[C@H]1CBr**

| product | reaction energy (eV) |
|---|---|
| Cl.FC1=CCCCC1CBr | 0.94 ± 0.03 |
| Br.C=C1CCCCC1(F)Cl | 0.92 ± 0.03 |
| ClC1=C(CBr)CCCC1.F | 0.63 ± 0.03 |
| ClC1=CCCCC1CBr.F | 0.71 ± 0.03 |
| F[C@@H]1[C@H](CBr)CCC[C@@H]1Cl | 0.12 ± 0.03 |
| CCCC/C(CBr)=C(/F)Cl | 1.24 ± 0.03 |

* * *

**CC(C)(F)C(=O)OCO**

| product | reaction energy (eV) |
|---|---|
| C=O.CC(C)(F)C(=O)O | 0.71 ± 0.03 |
| C=C(C)C(=O)OCO.F | 0.55 ± 0.03 |
| CC(C)(OCO)C(=O)F | 0.30 ± 0.03 |

* * *

**C=C(O)C(=O)CC=O**

| product | reaction energy (eV) |
|---|---|
| O=C1CC(O)CC1=O | -0.29 ± 0.01 |
| O=CCC1(O)CC1=O | 1.38 ± 0.01 |
| C=C1OC(O)CC1=O | -0.18 ± 0.01 |
| CC1(O)OC=CC1=O | -0.36 ± 0.02 |
| C=C(O)/C(O)=C/C=O | -0.06 ± 0.01 |
| O=C1CCOCC1=O | 0.15 ± 0.01 |

* * *

**C/C(=C\N)OC(C)C(C)(C)[SiH3]**

| product | reaction energy (eV) |
|---|---|
| C=CC(C)(C)[SiH3].CC(=O)CN | 0.22 ± 0.03 |
| C/C(O)=C\N.C=CC(C)(C)[SiH3] | 0.72 ± 0.03 |
| C[C@H](C=N)O[C@@H](C)C(C)(C)[SiH3] | -0.11 ± 0.03 |
| C=C=CN.CC(O)C(C)(C)[SiH3] | 1.38 ± 0.03 |

* * *

**CPC1=C(C)S1.S=C=NP1C=N1**

| product | reaction energy (eV) |
|---|---|
| CPC1=C(C)SP12(N=C=S)C=N2 | -1.57 ± 0.04 |

* * *

**CNCCN=O.O=NC1C=CO1**

| product | reaction energy (eV) |
|---|---|
| C1=COC1.CN(CCN=O)N=O | -0.43 ± 0.04 |

* * *

**C[C@H](S)[C@@](F)(S)SCC=N**

| product | reaction energy (eV) |
|---|---|
| CC(S)C(F)=S.N=CCS | 0.59 ± 0.03 |
| CC(S)C(=S)SCC=N.F | 0.01 ± 0.03 |
| C=CNS.CC(S)C(F)=S | 1.16 ± 0.03 |
| C=CC(F)(S)SCC=N.S | 0.99 ± 0.03 |

* * *

**CNOC(=S)C(=S)C(N)N**

| product | reaction energy (eV) |
|---|---|
| CNC1(C(N)N)SSC1=O | -2.37 ± 0.03 |
| C=N.NC(N)C(=S)C(=O)S | -0.89 ± 0.03 |
| CNO/C(S)=C(\[S-])C(N)=[NH2+] | 0.06 ± 0.03 |
| C=N.NC(N)C(=S)C(O)=S | -0.84 ± 0.03 |
| CNOC(=S)C(S)=C(N)N | -0.94 ± 0.03 |

* * *

**C=C/C=[O+]/c1ccccc1**

| product | reaction energy (eV) |
|---|---|
| C#C.C=[O+]c1ccccc1 | 2.24 ± 0.02 |